[R]C(CCCl)C(=O)O (loss of water): computed barriers for 5 substituents R (electronic energies, gas phase; products apart; closed-shell steps only; lowest routes found; ±3 kJ/mol)

R = difluoromethyl: O=C(O)C(CCCl)C(F)F → O.O=C=C(CCCl)C(F)F

| R | barrier (kJ/mol) | reaction energy (kJ/mol) |
|---|---|---|
| acetyl | 317 | +129 |
| hydroxymethyl | 323 | +155 |
| difluoromethyl | 329 | +151 |
| bromo | 333 | +174 |
| allyl | 354 | +165 |